Isomers, calculated energies in kcal/mol (gas phase, electronic energies; best shapes found; ±0.5 kcal/mol)

CC(C)=C1CC[SiH2]1  0.0
CC(C)=CC1C[SiH2]1  14.3
C=C(C)C(=[SiH2])CC  22.0
CC(C)[C@@]12C[C@H]1[SiH2]2  23.6

CSC1(N)CONCN1C  0.0
C=NOCC(N)(NC)SC  1.9
[CH]NOCC(N)(NC)SC  44.8

CC(CN)CC=O  0.0
CC1CCONC1  30.7
C=CC(C)CNO  44.5
C=C(C)CCON  47.2
C[C-]1CCO[NH2+]C1  107.5

C[C@H]1[C@H](F)CC[C@@H]1N  0.0
FC1CCCNCC1  4.9
C=CC(F)CCCN  17.0
C[C@@H]1[C@H](CN)C[C@H]1F  17.4

CC1(C)C(=O)CCC1=O  0.0
CC1(C)OC=CCC1=O  16.5
C=C(C)C(=O)CCC=O  19.7
C=C(C)C1=CCC(O)O1  22.9
CC1COC=CCC1=O  23.8
C=C1COCCCC1=O  25.9
C=C(C)C1(O)CC=CO1  27.8
C=C(C)C(=O)C/C=C/O  29.9
O=CCCC(O)=C1CC1  50.6
C=C1CC1(O)CCC=O  56.2

Fc1cccc(CCl)c1  0.0
C=C1C=CC(Cl)C(F)=C1  26.0
FC1=CC=C=C(CCl)C1  75.3